Easiest reactions found, calculated (gas phase, electronic energies; reactants and products apart; ±0.03 eV)

product, reaction energy, barrier (eV)

**CCC(=S)CCl.OC1C=CC=N1**
C/C=C(/CCl)S[C@H]1C=N[C@@H](O)C1	-0.93	0.92  (addition)
C/C=C(/CCl)S[C@H]1CC=N[C@H]1O	-0.92	0.96  (addition)

---

**C=P.COC(=O)/C=C/C(N)=O**
COC1=CC(C(N)=O)CPO1	-1.24	0.84  ([4+2] cycloaddition)
COC(=O)/C=C/C(=N)OPC	-0.99	0.85  (addition)
COC(=C=CC(N)=O)OPC	+0.37	1.80  (addition)
COC(=O)/C=C/C(=N)OCP	-0.05	1.85  (addition)
COC(=O)/C=C/C(=O)NPC	-1.42	1.88  (addition)

---

**COC(=O)/C=C/SC.P**
COC(=O)CC(P)SC	-0.90	1.84  (addition)
COC(=O)C(P)CSC	-0.93	2.01  (addition)

---

**COC(=O)/C=C\C#N.O=[O+][O-]**
COC(=O)[C@H]1OOO[C@H]1C#N	-2.01	0.29  ([3+2] cycloaddition)

---

**CON1CCCC1(C)Cl**
C=C1CCCN1OC.Cl	+0.93	0.99  (loss of hydrogen chloride)
CON1CCC=C1C.Cl	+0.83	1.14  (loss of hydrogen chloride)
CC1(Cl)CCC=N1.CO	-0.82	2.48  (loss of methanol)

---

**CC[C@H]1C[C@H]1C#CCl**
C/C=C\CC=C=CCl	-0.41	1.67
C/C=C/C(C)C#CCl	-0.24	3.46
C=CCC=C=C(C)Cl	-0.52	3.68